Addition, calculated (gas phase, no zero-point energy; relative to separate molecules; closed-shell steps only; machine-learned potential, ±0.8 kcal/mol)

barrier, reaction energy in kcal/mol
C=P.Sc1ccc[nH]1>>CPC1C=CNC1=S  7.2  -28.1
C1=CCC=C1.Oc1ccc[nH]1>>O[C@@H]1NC=C[C@H]1C1C=CC=C1  37.0  -3.4
BO.C[Si](C)(C)c1ccc[nH]1>>C[Si](C)(C)C1(BO)C=C[CH-][NH2+]1  69.6  43.2
Nc1ccc[nH]1.c1ccoc1>>Nc1cc(C2C=CCO2)c[nH]1  57.3  -3.4
C=CC=C.Fc1ccc[nH]1>>C=CCCC1C=NC(F)=C1  48.2  -8.9
Nc1ccc[nH]1.c1ccoc1>>Nc1ccc(C2C=CCO2)[nH]1  51.9  -5.4
C=CC(C)ON.O=C(Cl)C(F)Cl>>CC(CCO/C(Cl)=C(/F)Cl)ON  42.0  1.9
NCc1ccc[nH]1.P>>NCC1(P)CC=CN1  53.0  1.5
FC(F)(F)c1ccc[nH]1.c1cc[nH]c1>>FC(F)(F)C1(c2ccc[nH]2)C=CCN1  58.2  0.1
C=CO.[SiH3]c1ccc[nH]1>>C=C(O)C1([SiH3])C=CCN1  62.3  3.9